Computed reactions, easiest found (gas phase, no zero-point energy; products apart; from a machine-learned potential)

product, reaction energy, barrier (eV)

# CSC1=C(C=O)CCO1
CSC(=O)C1(C=O)CC1	-0.05 ± 0.03	1.96 ± 0.03  ([1,3] shift of a group)
O/C=C1/CCOC12CS2	+0.51 ± 0.03	2.38 ± 0.03
C/C=C(/C=O)C(=O)SC	-0.23 ± 0.03	2.48 ± 0.03
CO/C=C1/CCOC1=S	+0.54 ± 0.03	2.82 ± 0.03  ([1,5] shift of a group)
C.O=C=C1CCOC1=S	+0.44 ± 0.03	3.02 ± 0.03  (loss of methane)

# O=C(O)C1=CC=CCP1
O=C(O)C1=PCCC=C1	-0.05 ± 0.03	1.26 ± 0.03  ([1,5] hydrogen shift)
C=C/C=C\C(=P)C(=O)O	+1.13 ± 0.03	1.66 ± 0.03  (ring opening)
O=C(O)[C@H]1C=C[C@@H]2CP21	+0.10 ± 0.03	1.84 ± 0.03
O=C(O)C1=[PH]=CC=CC1	+1.53 ± 0.03	2.93 ± 0.03  ([1,4] hydrogen shift)
C1=CCPC=C1.O=C=O	-0.10 ± 0.03	2.98 ± 0.03  (loss of carbon dioxide)
OC1=C2C=CC(CP2)O1	+2.49 ± 0.03	3.27 ± 0.03  (ring closure (ring of 6))

# C=C(O/N=C/O)C(C)=O
CC(=O)C(C)=O.N#CO	-1.10 ± 0.03	1.44 ± 0.03

# C=C=CC(C)(N)OCCC
C#CC.CCCOC(C)=N	+0.30 ± 0.03	2.15 ± 0.03
C=C[C@H]1[C@@H](CC)O[C@@]1(C)N	-0.66 ± 0.03	2.50 ± 0.09
C=C=C.CCCOC(C)=N	+0.36 ± 0.03	2.81 ± 0.03
C=C(N)OCCC.C=C=C	+0.89 ± 0.03	2.95 ± 0.03
C.C=C=CC(=N)OCCC	+0.20 ± 0.03	3.89 ± 0.09  (loss of methane)

# CCO/C=N/O
C=C.O=CNO	+0.58 ± 0.02	2.15 ± 0.02  (loss of ethylene)
CCN(O)C=O	-0.50 ± 0.02	2.53 ± 0.02  ([1,3] shift of a group)
CCOC#N.O	-0.85 ± 0.02	2.81 ± 0.02  (loss of water)
C=C.O/C=N/O	+0.80 ± 0.02	2.99 ± 0.02  (loss of ethylene)
CCOCN=O	+0.91 ± 0.02	3.50 ± 0.02  ([1,3] hydrogen shift)

# CCC[Si]1(C)CC1=O
C=[Si](C)CCC.[C-]#[O+]	-0.04 ± 0.02	0.50 ± 0.03  (retro-[2+1] cycloaddition)
C=C(O)/[Si](C)=C/CC	+0.34 ± 0.02	1.90 ± 0.02
CCC[Si]1(C)C=C1O	-0.06 ± 0.02	2.95 ± 0.03

# C[C@H]1CC[C@@H](O)[C@@H](Cl)N1
C[C@H]1CC[C@@H](O)C=N1.Cl	+0.86 ± 0.03	0.99 ± 0.03  (loss of hydrogen chloride)
C[C@H]1CC=C[C@@H](Cl)N1.O	+0.76 ± 0.03	3.37 ± 0.03  (loss of water)
C=CCC[C@@H](O)[C@H](N)Cl	+0.73 ± 0.03	3.69 ± 0.03
C/C=C/C[C@@H](O)[C@H](N)Cl	+0.66 ± 0.03	3.90 ± 0.03

# OCOC1(S)CN=CO1
O=CNCC(=S)OCO	-0.54 ± 0.03	1.52 ± 0.03
O/C=N\CC(=S)OCO	-0.04 ± 0.03	1.59 ± 0.03
OCO.S=C1CN=CO1	+0.38 ± 0.03	1.78 ± 0.03
C=O.OC1(S)CN=CO1	+0.68 ± 0.03	2.21 ± 0.03  (loss of formaldehyde)

# NOC(=S)CC=O
OC1CC(=S)ON1	-0.37 ± 0.02	1.61 ± 0.02
NO/C(S)=C\C=O	+0.46 ± 0.02	2.44 ± 0.02  ([1,3] hydrogen shift)
NOC(=S)/C=C/O	+0.08 ± 0.02	2.59 ± 0.02  ([1,3] hydrogen shift)

# C#CC1[BH-]2/C(=N\C(O)C=C)[S+]21
C=CC(O)[N+]1=CC2=C[BH-]2C1=S	+0.12 ± 0.03	2.20 ± 0.04

# OC1(OPBr)CC1
CC/C(O)=[O+]\[P-]Br	+0.56 ± 0.02	2.09 ± 0.02
O=C1CC1.OPBr	+0.96 ± 0.02	2.35 ± 0.02
CCC(=O)OPBr	-1.48 ± 0.02	2.62 ± 0.02

# CCOC(=O)OC=C=O
C=C.O=C=COC(=O)O	+0.81 ± 0.02	2.21 ± 0.02  (loss of ethylene)
O=C1CCOC(=O)OC1	-0.76 ± 0.02	3.30 ± 0.02
O=C=COC1(O)CCO1	+1.21 ± 0.02	4.06 ± 0.02
CC=O.O=C=CO[C]O	+3.05 ± 0.02	4.76 ± 0.02  (loss of acetaldehyde)